Isomers by computed energy, kcal/mol (gas phase, electronic energies; best shapes found; machine-learned potential, ±0.8 kcal/mol)

CC1(C)CC[C@H](F)[C@H](SCl)N1  0.0
CC1(C)CC[C@H](F)S[C@H](Cl)N1  4.7
CC[C@H](F)[C@@H](N=C(C)C)SCl  12.9